Calculated reactions, lowest barriers found (gas phase, no zero-point energy; reactants and products apart; closed-shell steps only; machine-learned potential)

reaction, reaction energy, barrier (kcal/mol)
BC(=C)C(C)(NC)NC#C>>BC(=C)C(C)(N=C=C)NC,-14.3 ± 0.7,77.6 ± 0.7
CC1=CC=C(Br)CC(C)O1>>C[C@@H]1C=C(Br)C=C[C@H](C)O1,9.6 ± 0.7,40.9 ± 0.7
CC1=CC=C(Br)CC(C)O1>>C/C=C/C(Br)=C\CC(C)=O,4.0 ± 0.7,57.7 ± 0.7
CC1=CC=C(Br)CC(C)O1>>CC(=O)/C=C\[C@@]1(Br)C[C@@H]1C,15.7 ± 0.7,57.8 ± 2.1
CC1=CC=C(Br)CC(C)O1>>C/C=C\C(Br)=C/CC(C)=O,5.8 ± 0.7,59.1 ± 0.7
CC1=CC=C(Br)CC(C)O1>>C/C=C/C(Br)=C\C=C(\C)O,8.6 ± 0.7,62.7 ± 0.7
CC1=CC=C(Br)CC(C)O1>>C=CO/C(C)=C\CC(=C)Br,27.7 ± 0.7,63.3 ± 0.7
CC1=CC=C(Br)CC(C)O1>>C[C@@H]1C=C[C@]2(Br)C[C@@H](C2)O1,18.2 ± 0.7,67.5 ± 2.1
CC[C@@H]1C[C@@H]1N=C=C=O>>C/C=C\C/C=N/C=C=O,-27.1 ± 0.6,37.6 ± 0.6
CC(=O)O/C(F)=N/C[SiH2]O>>CC(=O)N(C[SiH2]O)C(=O)F,-21.2 ± 0.7,22.6 ± 0.7
CC(=O)O/C(F)=N/C[SiH2]O>>C=C=O.O=C(F)NC[SiH2]O,12.7 ± 0.7,39.7 ± 0.7
CC(=O)O/C(F)=N/C[SiH2]O>>CC(=O)O[C@@H](F)N1C[Si@@H]1O,1.4 ± 0.7,57.0 ± 0.7
C=CC[C@@]1(C)C[C@]1(C)O>>C=CCC(C)(O)C(=C)C,-9.7 ± 0.4,64.9 ± 2.0
C=CC[C@@]1(C)C[C@]1(C)O>>C=CCC(C)CC(C)=O,-21.6 ± 0.4,69.5 ± 0.4
C=CC[C@@]1(C)C[C@]1(C)O>>C=C1CC1(C)O.C=CC,36.0 ± 0.4,69.6 ± 0.4
C=CC[C@@]1(C)C[C@]1(C)O>>C=CCC1(C)C=C1C.O,35.4 ± 0.4,81.7 ± 0.4
C=CC[C@@]1(C)C[C@]1(C)O>>C[C@@]12CCCC[C@]1(O)C2,-18.8 ± 0.4,103.3 ± 0.4
C/C=C(\N)C/N=C(\S)OC>>C/C=C(\N)CN=C=S.CO,8.3 ± 0.7,39.5 ± 0.7
C/C=C(\N)C/N=C(\S)OC>>CO[C@@]1(S)[C@@H](C)[C@]2(N)CN21,27.6 ± 0.7,61.2 ± 0.7
C/C=C(\N)C/N=C(\S)OC>>C=NC(S)OC.CC=C=N,47.8 ± 0.7,81.3 ± 0.7
C1CP[SiH2]CO1>>C1CP[SiH-]C[OH+]1,63.8 ± 0.4,66.1 ± 0.4
C1CP[SiH2]CO1>>C=CP[SiH2]CO,12.4 ± 0.4,69.3 ± 0.4
C1CP[SiH2]CO1>>COCCP=[SiH2],26.4 ± 0.4,74.0 ± 0.4
C1CP[SiH2]CO1>>C[SiH2]PCC=O,-9.2 ± 0.4,79.5 ± 2.0
C1CP[SiH2]CO1>>CC1OC[SiH2]P1,-1.6 ± 0.4,96.6 ± 0.4
C=CC(C)CC(=C)N>>C[C@@H]1CC(=N)C[C@H]1C,-22.0 ± 0.6,46.0 ± 0.6
C=CC(C)CC(=C)N>>CC1CCCC(=N)C1,-25.3 ± 0.6,47.4 ± 0.6
C=CC(C)CC(=C)N>>C=C(C)N.C=C=CC,32.9 ± 0.6,69.4 ± 0.6
C=CC(C)CC(=C)N>>C=CC(C)/C=C(/[CH2-])[NH3+],60.7 ± 0.6,78.1 ± 0.6
CC(C)[C@@H](CN)C(=N)[Si@@H](C)N>>CC(C)[C@H](C=N)CN[Si@@H](C)N,-14.9 ± 0.8,53.3 ± 0.8
CC(C)[C@@H](CN)C(=N)[Si@@H](C)N>>CC(C)CCN.C[SiH](N)C#N,-3.8 ± 0.8,98.3 ± 0.8
CCC/C=C(\O)C(C)(C)N>>C=CC(=O)C(C)(C)N.CC,12.1 ± 0.7,64.1 ± 0.7
CCC/C=C(\O)C(C)(C)N>>CCCCC1(O)NC1(C)C,9.3 ± 0.7,74.7 ± 0.7
C=C/C=C(\F)Br.C=C1[C@@H]2C(=S)[C@H]12>>F/C(Br)=C\[C@@H]1CC2=CC(=S)[C@@H]2C1,-55.3 ± 0.9,2.8 ± 0.9
C=C/C=C(\F)Br.C=C1[C@@H]2C(=S)[C@H]12>>F[C@@]1(Br)C=CC[C@]2(C1)[C@@H]1C(=S)[C@@H]12,-56.9 ± 0.8,26.4 ± 0.8
C=C/C=C(\F)Br.C=C1[C@@H]2C(=S)[C@H]12>>F[C@@]1(Br)C=CCC[C@@]12[C@@H]1C(=S)[C@@H]12,-56.0 ± 0.8,29.1 ± 0.8
C#CC(=C)C#C.Nc1nnoc1CBr>>C#CC1(C#C)CC2(CBr)ON1N=C2N,1.2 ± 1.0,22.3 ± 1.0
C#CC(=C)C#C.Nc1nnoc1CBr>>C#CC(=C)C(=C)C1(CBr)ON=NC1=N,-25.5 ± 1.0,35.9 ± 1.0
C#CC(=C)C#C.Nc1nnoc1CBr>>C#CC1=C=CN2OC(CBr)=C(N)N2C1,32.0 ± 1.0,43.2 ± 1.0
C#CC(=C)C#C.Nc1nnoc1CBr>>C#CC(=C)/C=C/C1(N)N=NO/C1=C/Br,-21.3 ± 1.0,43.4 ± 1.0